Calculated reaction path (gas phase, electronic energies; ±1.6 kJ/mol)

C1=C2CC2OCO1 → C=O.O=CC1=CC1 (retro-[4+2] cycloaddition)

13
reactant, positions in Å
C -0.54 0.11 1.40
C 0.46 -0.53 0.78
C 0.53 -1.70 -0.13
C 0.68 -0.27 -0.64
O -0.40 0.44 -1.21
C -0.58 1.58 -0.42
O -0.99 1.30 0.93
H -1.09 -0.23 2.26
H 1.44 -2.29 -0.18
H -0.38 -2.23 -0.33
H 1.65 0.01 -1.03
H -1.38 2.16 -0.86
H 0.35 2.16 -0.37

13
transition state, 153 kJ/mol above the reactant
C -0.44 0.20 1.53
C 0.47 -0.54 0.78
C 0.58 -1.75 -0.11
C 0.95 -0.34 -0.47
O -0.54 0.45 -1.32
C -0.71 1.58 -0.82
O -0.68 1.40 1.24
H -1.01 -0.28 2.33
H 1.37 -2.47 0.06
H -0.31 -2.14 -0.59
H 1.71 0.18 -1.03
H -1.72 1.95 -0.71
H 0.11 2.29 -0.74

13
product, 64 kJ/mol relative to the reactant
C -0.61 -0.05 1.55
C 0.08 -0.85 0.55
C 0.64 -2.19 0.16
C 0.62 -0.91 -0.63
O -0.12 1.80 -2.01
C -0.40 2.48 -1.05
O -0.85 1.13 1.41
H -0.91 -0.58 2.47
H 1.57 -2.53 0.60
H -0.04 -2.99 -0.12
H 0.87 -0.42 -1.56
H -1.44 2.73 -0.81
H 0.37 2.89 -0.38

Bond lengths, start to saddle to product (Å; atoms in order): C4–O5 1.41, 1.88, 3.13; C6–O7 1.43, 2.07, 2.85


N=C=CCCCS → N#CCCCCS

16
reactant, positions in Å
N 1.00 2.92 -0.91
C 1.07 1.71 -0.71
C 1.27 0.44 -0.44
C 0.89 -0.18 0.89
C -0.21 -1.23 0.81
C -1.54 -0.70 0.29
S -1.81 -0.84 -1.50
H 0.12 3.23 -1.32
H 1.70 -0.18 -1.21
H 1.79 -0.63 1.32
H 0.58 0.62 1.57
H 0.11 -2.07 0.20
H -0.36 -1.62 1.82
H -2.36 -1.28 0.71
H -1.69 0.33 0.60
H -0.78 -0.08 -1.87

16
transition state, 131 kJ/mol above the reactant
N 0.11 2.41 -1.16
C 0.94 1.61 -0.87
C 1.30 0.31 -0.62
C 1.03 -0.23 0.79
C -0.25 -1.06 0.84
C -1.50 -0.30 0.38
S -1.55 0.02 -1.42
H -0.79 1.65 -1.43
H 2.11 -0.12 -1.19
H 1.88 -0.84 1.12
H 0.95 0.60 1.49
H -0.14 -1.96 0.22
H -0.41 -1.39 1.87
H -2.39 -0.89 0.60
H -1.59 0.65 0.92
H 0.08 -0.02 -1.29

16
product, -109 kJ/mol relative to the reactant
N 0.37 2.68 -0.97
C 0.84 1.63 -0.83
C 1.42 0.31 -0.60
C 0.99 -0.31 0.73
C -0.36 -1.03 0.72
C -1.59 -0.19 0.39
S -2.01 -0.12 -1.39
H -1.50 1.08 -1.65
H 2.51 0.43 -0.62
H 1.75 -1.03 1.02
H 0.99 0.46 1.50
H -0.31 -1.88 0.04
H -0.50 -1.45 1.73
H -2.46 -0.63 0.86
H -1.50 0.83 0.76
H 1.15 -0.33 -1.44

Bond lengths, start to saddle to product (Å; atoms in order): N1–H8 1.02, 1.21, 2.55; S7–H16 1.34, 1.64, 3.17; C3–H16 2.55, 1.43, 1.09; S7–H8 4.51, 1.80, 1.34